Loss of hydrogen sulfide: 6 computed examples (gas phase, no zero-point energy; closed-shell steps only; machine-learned potential, ±0.7 kcal/mol)

barrier in kcal/mol
CCNC(S)C(N)(N)N1CC1>>CC/N=C/C(N)(N)N1CC1.S  44
C[C@@H](C[C@@](C)(S)CS)C(=O)F>>C/C(=C\S)CC(C)C(=O)F.S  66
CN1COC=CC1(C)S>>C=C1C=COCN1C.S  37
C=NCCC(C)S>>C=CCCN=C.S  72
NC[C@@H](CF)N[C@@H](N)S>>N/C=N/C(CN)CF.S  52
CC(C(=C=N)CS)N(C)C>>C=C(C#N)C(C)N(C)C.S  42